Calculated reactions, lowest barriers found (gas phase, electronic energies; reactants and products apart; closed-shell steps only)

reactant: CC1=NN(S)SNC1
product: CC1=[NH+]N([S-])SNC1
barrier: 1.42 ± 0.02 eV
reaction energy: +0.93 ± 0.02 eV

reactant: CC1=NN(S)SNC1
product: C/C(CNS)=N/N=S
barrier: 2.12 ± 0.02 eV
reaction energy: +0.60 ± 0.02 eV

reactant: CC1=NN(S)SNC1
product: CC1=CNSN=N1.S
barrier: 2.20 ± 0.09 eV
reaction energy: +0.33 ± 0.02 eV

reactant: CC1=NN(S)SNC1
product: C/C(CN=S)=N/NS
barrier: 2.40 ± 0.03 eV
reaction energy: +1.09 ± 0.09 eV

reactant: CC1=NN(S)SNC1
product: CC1CNS[N+]([S-])=N1
barrier: 2.82 ± 0.02 eV
reaction energy: +0.26 ± 0.03 eV

reactant: CC1=NN(S)SNC1
product: C=C1CNSN(S)N1
barrier: 2.90 ± 0.02 eV
reaction energy: +0.40 ± 0.03 eV


reactant: CC(=O)ONC(=S)NBr
product: CC(=O)O/N=C(\S)NBr
barrier: 1.12 ± 0.03 eV
reaction energy: +0.31 ± 0.03 eV

reactant: CC(=O)ONC(=S)NBr
product: CC(=O)ON/C(S)=N\Br
barrier: 1.26 ± 0.03 eV
reaction energy: +0.15 ± 0.03 eV

reactant: CC(=O)ONC(=S)NBr
product: CC(=O)O/N=C(/S)NBr
barrier: 1.52 ± 0.03 eV
reaction energy: +0.38 ± 0.03 eV

reactant: CC(=O)ONC(=S)NBr
product: CC(=O)O[NH2+]/C([S-])=N/Br
barrier: 1.70 ± 0.03 eV
reaction energy: +0.85 ± 0.03 eV

reactant: CC(=O)ONC(=S)NBr
product: C=C1ONC(S)(NBr)O1
barrier: 2.70 ± 0.03 eV
reaction energy: +1.36 ± 0.03 eV


reactant: CC12C=C(OC1)OC2
product: C[C@]12COC(=O)[C@H]1C2
barrier: 0.76 ± 0.09 eV
reaction energy: -4.51 ± 0.09 eV

reactant: CC12C=C(OC1)OC2
product: CC12[CH-][O+]=C(C1)OC2
barrier: 1.80 ± 0.09 eV
reaction energy: -0.53 ± 0.09 eV

reactant: CC12C=C(OC1)OC2
product: C1C[C@@]23OC[C@@]12CO3
barrier: 2.21 ± 0.09 eV
reaction energy: -1.10 ± 0.09 eV


reactant: CS(=O)NC(=S)Nc1ccncc1
product: C[S+](O)/N=C(\[S-])Nc1ccncc1
barrier: 1.54 ± 0.04 eV
reaction energy: +0.22 ± 0.04 eV

reactant: CS(=O)NC(=S)Nc1ccncc1
product: CS(=O)/N=C(\[S-])[NH2+]c1ccncc1
barrier: 2.16 ± 0.04 eV
reaction energy: +1.27 ± 0.04 eV

reactant: CS(=O)NC(=S)Nc1ccncc1
product: [CH2-][S+](O)NC(=S)Nc1ccncc1
barrier: 2.76 ± 0.04 eV
reaction energy: +1.51 ± 0.04 eV

reactant: CS(=O)NC(=S)Nc1ccncc1
product: CSO.N=C1SN1c1ccncc1
barrier: 3.30 ± 0.10 eV
reaction energy: +2.51 ± 0.04 eV

reactant: CS(=O)NC(=S)Nc1ccncc1
product: CS(=O)NC(=S)/N=C1\C=CN=CC1
barrier: 3.77 ± 0.04 eV
reaction energy: +1.35 ± 0.04 eV

reactant: CS(=O)NC(=S)Nc1ccncc1
product: [CH2-][S+]1NC(=S)NC2C=CN=CC2O1
barrier: 4.21 ± 0.04 eV
reaction energy: +2.73 ± 0.04 eV


reactant: BC1=C(C)CO1.C=C1[SiH2]C1C
product: B[C@H]1OC[C@]1(C)[SiH2]C(=C)C=C
barrier: 0.65 ± 0.03 eV
reaction energy: -1.76 ± 0.03 eV


reactant: NNCCCCCO
product: N.N=CCCCCO
barrier: 3.18 ± 0.09 eV
reaction energy: -0.53 ± 0.02 eV

reactant: NNCCCCCO
product: C=CCCCNN.O
barrier: 3.28 ± 0.02 eV
reaction energy: +0.63 ± 0.02 eV

reactant: NNCCCCCO
product: C=O.CCCCNN
barrier: 4.16 ± 0.02 eV
reaction energy: +0.95 ± 0.02 eV

reactant: NNCCCCCO
product: C=N.NCCCCO
barrier: 4.22 ± 0.09 eV
reaction energy: +0.18 ± 0.02 eV


reactant: C[Si](C)(C)NC(=S)NC(F)(F)F
product: C[Si](C)(C)N/C(S)=N\C(F)(F)F
barrier: 1.46 ± 0.04 eV
reaction energy: +0.43 ± 0.04 eV

reactant: C[Si](C)(C)NC(=S)NC(F)(F)F
product: C[Si](C)(C)/N=C(/S)NC(F)(F)F
barrier: 1.82 ± 0.04 eV
reaction energy: +0.79 ± 0.04 eV

reactant: C[Si](C)(C)NC(=S)NC(F)(F)F
product: C[Si](C)(C)[NH2+]/C([S-])=N/C(F)(F)F
barrier: 2.17 ± 0.04 eV
reaction energy: +1.09 ± 0.04 eV

reactant: C[Si](C)(C)NC(=S)NC(F)(F)F
product: C[Si](C)(C)N=C=S.NC(F)(F)F
barrier: 2.35 ± 0.04 eV
reaction energy: +0.15 ± 0.04 eV

reactant: C[Si](C)(C)NC(=S)NC(F)(F)F
product: C[Si](C)(C)NC(=S)N=C(F)F.F
barrier: 2.75 ± 0.04 eV
reaction energy: +1.11 ± 0.04 eV

reactant: C[Si](C)(C)NC(=S)NC(F)(F)F
product: C[Si]1(C)CC(S)(NC(F)(F)F)N1
barrier: 3.75 ± 0.04 eV
reaction energy: +1.20 ± 0.04 eV


reactant: C[C@H]1NC(F)=NC[C@H]1ON
product: C/C=C\ON.C=NC(=N)F
barrier: 2.61 ± 0.03 eV
reaction energy: +1.90 ± 0.03 eV

reactant: C[C@H]1NC(F)=NC[C@H]1ON
product: C=CC(CNC(=N)F)ON
barrier: 2.95 ± 0.03 eV
reaction energy: +0.67 ± 0.03 eV

reactant: C[C@H]1NC(F)=NC[C@H]1ON
product: C[C@H]1N=C=NC[C@H]1ON.F
barrier: 3.02 ± 0.03 eV
reaction energy: +2.46 ± 0.03 eV

reactant: C[C@H]1NC(F)=NC[C@H]1ON
product: C=CC(C/N=C(\N)F)ON
barrier: 3.44 ± 0.03 eV
reaction energy: +0.81 ± 0.03 eV


reactant: C#CC(=S)C=S.Oc1co[nH]os1
product: C#CC(=S)[C@H](S)[C@H]1ONOSC1=O
barrier: 0.21 ± 0.04 eV
reaction energy: -1.75 ± 0.04 eV


reactant: C=C(C)C1C=CC=CC=C1
product: C[C@]12C[C@@H]3C=C[C@H]1[C@H]2C=C3
barrier: 1.56 ± 0.02 eV
reaction energy: -0.60 ± 0.02 eV

reactant: C=C(C)C1C=CC=CC=C1
product: C=C(C)C1=CC=CC=CC1
barrier: 2.97 ± 0.09 eV
reaction energy: -0.29 ± 0.02 eV

reactant: C=C(C)C1C=CC=CC=C1
product: C=C(C)[C@H]1[C@H]2C=C[C@@H]3[C@H]2[C@@H]31
barrier: 3.03 ± 0.02 eV
reaction energy: +1.01 ± 0.02 eV


reactant: CC(C)(C)NC(=S)NCC#N
product: CC(C)(C)[NH2+]/C([S-])=N/CC#N
barrier: 1.72 ± 0.03 eV
reaction energy: +0.79 ± 0.03 eV

reactant: CC(C)(C)NC(=S)NCC#N
product: CC(C)(C)/N=C(\[S-])[NH2+]CC#N
barrier: 1.86 ± 0.03 eV
reaction energy: +1.20 ± 0.03 eV

reactant: CC(C)(C)NC(=S)NCC#N
product: C=C(C)C.N#CCNC(=N)S
barrier: 2.38 ± 0.03 eV
reaction energy: +1.32 ± 0.03 eV

reactant: CC(C)(C)NC(=S)NCC#N
product: CC(C)(C)NC(=S)N1CC1=N
barrier: 3.75 ± 0.03 eV
reaction energy: +1.54 ± 0.03 eV

reactant: CC(C)(C)NC(=S)NCC#N
product: C.CC(C)=NC(=S)NCC#N
barrier: 3.87 ± 0.03 eV
reaction energy: +0.68 ± 0.03 eV


reactant: CC/C=C(\CN)C(C)C
product: C=C(/C=C/C)C(C)C.N
barrier: 2.49 ± 0.03 eV
reaction energy: +0.38 ± 0.03 eV

reactant: CC/C=C(\CN)C(C)C
product: C.C=C/C(=C/N)C(C)C
barrier: 3.44 ± 0.03 eV
reaction energy: +0.56 ± 0.03 eV

reactant: CC/C=C(\CN)C(C)C
product: C.C=C/C(=C\N)C(C)C
barrier: 3.50 ± 0.09 eV
reaction energy: +0.53 ± 0.03 eV